Isomers, calculated energies in kcal/mol (electronic energies, gas phase; best shapes found; from a machine-learned potential, ±0.7 kcal/mol)

Cn1[c-][n+](C)cc1C(N)=O < Cn1[c-][n+](C)cc1C(=N)O < [CH2-][n+]1cc(C(N)=O)n(C)c1 < CN1[C][N+](C)=C(C(=N)[O-])C1 < C/N=C(/C(N)=O)C1[C]N1C < CN1[C]N2CC2/C1=C(/N)O
0, 12, 29, 47, 56, 64